Isomers, calculated energies in eV (gas phase, electronic energies; best shapes found; ±0.018 eV)

isomer,energy
CN(S)C(=O)F,0.00
C=NC(O)(F)S,0.58
CN(O)C(F)=S,1.56
CN(F)C(=O)S,1.77
CN1OC1(F)S,2.45